Ring closure (ring of 4): 6 computed examples (gas phase, electronic energies; closed-shell steps only; from a machine-learned potential)

(barrier, reaction energy; eV)
C=CC1=C(CC)C1 | CCC12CC=C1C2 | 3.12 ± 0.01 | 1.86 ± 0.01
C=CC(S)=C=O | O=C1CC=C1S | 1.24 ± 0.02 | -0.04 ± 0.02
C=C=C(C)/C(=N\C)N(C)C | C=C1C(C)=C(N(C)C)N1C | 1.85 ± 0.03 | 0.09 ± 0.03
C=C/C(=C\C)C(C)Cl | C[C@H](Cl)C1=CC[C@H]1C | 2.05 ± 0.02 | 0.30 ± 0.02
CC/C(Br)=C(\N=N)C(=O)F | CCC1(Br)NN=C1C(=O)F | 1.82 ± 0.03 | 0.10 ± 0.03
SC1=CCS/C1=C\Cl | SC1=C2SC[C@H]1[C@H]2Cl | 3.89 ± 0.03 | 3.33 ± 0.02